Calculated reaction path (gas phase, electronic energies; from a machine-learned potential, ±0.7 kcal/mol)

CC#CS[C@H](C)[C@]1(O)CO1 → CC#CSC(C)C(=O)CO

Reactant (Å):
C 3.64 0.76 -0.18
C 2.37 0.38 -0.79
C 1.31 0.03 -1.27
S -0.10 -0.48 -2.03
C -1.37 -0.02 -0.79
C -1.19 1.40 -0.28
C -1.45 -1.06 0.30
O -1.89 -2.27 -0.21
C -1.67 -0.75 1.71
O -0.37 -1.15 1.20
H 4.43 0.08 -0.48
H 3.93 1.77 -0.47
H 3.56 0.73 0.90
H -2.29 -0.10 -1.37
H -1.08 2.08 -1.12
H -0.30 1.47 0.34
H -2.06 1.71 0.30
H -1.41 -2.96 0.25
H -1.71 0.27 2.07
H -2.16 -1.50 2.32

Transition state (Å), 38 kcal/mol above it:
C 3.28 0.04 -0.07
C 2.09 0.02 -0.91
C 1.08 -0.02 -1.57
S -0.41 -0.14 -2.35
C -1.48 0.17 -0.90
C -1.43 1.62 -0.44
C -1.23 -0.81 0.21
O -0.96 -2.02 -0.11
C -1.18 -0.54 1.67
O 0.10 -1.07 1.80
H 3.97 -0.76 -0.35
H 3.81 0.99 -0.14
H 2.98 -0.12 0.97
H -2.48 -0.08 -1.27
H -1.64 2.26 -1.29
H -0.44 1.85 -0.06
H -2.17 1.81 0.33
H -0.46 -2.27 0.75
H -1.26 0.53 1.89
H -1.97 -1.07 2.21

Product (Å), at -21 kcal/mol:
C 3.08 1.67 -0.09
C 1.96 1.03 -0.77
C 1.03 0.48 -1.32
S -0.21 -0.29 -2.17
C -1.54 -0.34 -0.91
C -1.79 1.01 -0.26
C -1.26 -1.48 0.04
O -1.72 -2.59 -0.14
C -0.38 -1.23 1.25
O -0.16 -2.40 1.97
H 4.02 1.21 -0.39
H 3.13 2.73 -0.34
H 2.98 1.57 0.99
H -2.40 -0.65 -1.51
H -2.05 1.74 -1.01
H -0.90 1.35 0.27
H -2.61 0.93 0.46
H -0.67 -3.09 1.51
H 0.56 -0.79 0.91
H -0.88 -0.48 1.88

Changing bonds at start, saddle and product (Å; atoms numbered as listed): C7–O10 1.40, 2.09, 2.40; O8–H18 0.96, 1.03, 2.02; O10–H18 2.30, 1.68, 0.97